Calculated start, saddle point and product (gas phase, electronic energies; ±3 kJ/mol)

FC[C@H]1C[C@H](Br)N=C1C=S → Br.FCC1=C(C=S)N=CC1 (loss of hydrogen bromide)

17
reactant, positions in Å
F 2.55 0.13 -1.33
C 1.22 -0.24 -1.46
C 0.60 -0.27 -0.08
C 0.78 1.06 0.66
C -0.54 1.23 1.40
Br -0.43 0.53 3.23
N -1.53 0.43 0.71
C -0.91 -0.39 -0.06
C -1.72 -1.40 -0.75
S -1.14 -2.70 -1.52
H 0.73 0.50 -2.09
H 1.19 -1.22 -1.94
H 1.02 -1.10 0.49
H 1.65 1.10 1.30
H 0.86 1.87 -0.08
H -0.88 2.25 1.53
H -2.79 -1.22 -0.67

17
transition state, 156 kJ/mol above the reactant
F 2.67 -0.13 -0.79
C 1.42 -0.65 -1.10
C 0.43 -0.07 -0.13
C 0.60 1.35 0.40
C -0.70 1.46 1.11
Br 0.42 -0.47 2.87
N -1.63 0.68 0.61
C -1.00 -0.19 -0.23
C -1.80 -1.16 -0.93
S -1.23 -2.30 -1.93
H 1.19 -0.37 -2.13
H 1.47 -1.73 -1.03
H 0.53 -0.59 1.00
H 1.48 1.52 1.00
H 0.60 2.05 -0.45
H -0.94 2.20 1.86
H -2.87 -1.06 -0.74

17
product, 49 kJ/mol relative to the reactant
F 2.61 0.31 -1.20
C 1.48 -0.49 -1.18
C 0.39 0.22 -0.46
C 0.61 1.47 0.33
C -0.78 1.72 0.85
Br 0.69 -1.44 2.80
N -1.64 0.84 0.46
C -0.93 -0.09 -0.36
C -1.66 -1.19 -0.93
S -1.02 -2.46 -1.72
H 1.20 -0.73 -2.20
H 1.73 -1.42 -0.67
H -0.54 -1.24 2.12
H 1.33 1.32 1.13
H 0.98 2.30 -0.28
H -1.06 2.54 1.49
H -2.74 -1.12 -0.80

Bond lengths, start to saddle to product (Å; atoms in order): C3-H13 1.09, 1.26, 3.11; C5-Br6 1.96, 2.84, 3.99; Br6-H13 3.50, 1.87, 1.42


C[C@@H](O)[C@](C)(CO)CS → C=S.C[C@H](CO)[C@@H](C)O

23
reactant, positions in Å
C -0.30 1.81 1.25
C -0.41 0.29 1.22
O -1.77 -0.11 1.40
C 0.09 -0.40 -0.07
C 0.07 -1.90 0.17
C 1.55 0.01 -0.34
O 1.71 1.28 -0.93
C -0.83 -0.02 -1.23
S -0.23 -0.43 -2.90
H 0.73 2.13 1.14
H -0.68 2.17 2.21
H -0.89 2.27 0.46
H 0.19 -0.12 2.04
H -2.13 0.37 2.14
H 0.37 -2.45 -0.73
H -0.92 -2.24 0.47
H 0.78 -2.17 0.96
H 2.09 0.02 0.61
H 2.01 -0.76 -0.97
H 1.56 1.17 -1.87
H -1.81 -0.46 -1.08
H -0.96 1.06 -1.28
H -0.16 -1.76 -2.76

23
transition state, 329 kJ/mol above the reactant
C -0.00 1.80 1.15
C -0.31 0.31 1.18
O -1.70 0.07 1.37
C 0.14 -0.53 -0.01
C -0.09 -2.01 0.21
C 1.58 -0.23 -0.46
O 1.72 1.01 -1.11
C -1.12 0.05 -1.41
S -0.55 -0.28 -3.11
H 1.06 1.99 1.03
H -0.32 2.23 2.10
H -0.53 2.31 0.35
H 0.25 -0.13 2.02
H -1.99 0.61 2.11
H -0.00 -2.55 -0.74
H -1.07 -2.19 0.64
H 0.68 -2.40 0.88
H 2.22 -0.23 0.42
H 1.92 -1.05 -1.11
H 1.35 0.91 -2.00
H -1.97 -0.53 -1.07
H -1.13 1.09 -1.14
H -0.09 -0.52 -1.39

23
product, 98 kJ/mol relative to the reactant
C 0.13 1.74 0.78
C -0.05 0.29 1.17
O -1.45 0.00 1.36
C 0.43 -0.74 0.15
C 0.39 -2.14 0.76
C 1.83 -0.46 -0.39
O 1.89 0.63 -1.30
C -2.35 0.65 -2.06
S -1.16 0.79 -3.13
H 1.18 2.00 0.68
H -0.30 2.38 1.55
H -0.36 1.95 -0.16
H 0.48 0.10 2.11
H -1.78 0.61 2.03
H 0.57 -2.90 0.00
H -0.58 -2.34 1.21
H 1.15 -2.24 1.53
H 2.51 -0.21 0.43
H 2.21 -1.37 -0.86
H 1.15 0.54 -1.91
H -3.38 0.83 -2.34
H -2.18 0.36 -1.02
H -0.26 -0.71 -0.70

Changing bonds at start, saddle and product (Å; atoms numbered as listed): C4-C8 1.53, 1.98, 3.81; S9-H23 1.34, 1.79, 3.00; C4-H23 3.03, 1.40, 1.09